Isomers, calculated energies in kJ/mol (gas phase, no zero-point energy; best shapes found; machine-learned potential, ±2 kJ/mol)

| isomer | energy |
|---|---|
| CC1=CC(O)(Cl)CN1 | 0 |
| CC#CC(O)(Cl)CN | 118 |
| CC(O)=C=C(Cl)CN | 128 |

---

| isomer | energy |
|---|---|
| C1CC2=C([SiH2]OC2)P1 | 0 |
| C1=C2CCPC2[SiH2]O1 | 15 |
| O=CC1=CP([SiH3])CC1 | 124 |
| O=CC1=C([SiH3])PCC1 | 145 |
| O/C=C1\CCP=C1[SiH3] | 153 |
| O/C=C1/CCPC1=[SiH2] | 245 |

---

| isomer | energy |
|---|---|
| O=S([O-])CF | 0 |
| [O-]/S(O)=C/F | 170 |
| [O-]/S(O)=C\F | 175 |

---

| isomer | energy |
|---|---|
| C=CCC(=S)CC(C)=O | 0 |
| C=CCC(=S)CCC=O | 34 |
| C1=C[C@@H](C[C@@H]2CO2)SC1 | 53 |
| C=CCC(=S)/C=C/CO | 66 |
| C=CCC(=S)/C=C\CO | 73 |
| C=C/C=C(\S)CC1CO1 | 108 |
| C=CCC(=S)CC1CO1 | 119 |
| C=CC/C(S)=C/C1CO1 | 124 |